Calculated reactions, lowest barriers found (electronic energies, gas phase; products apart; closed-shell steps only; from a machine-learned potential)

product, barrier, reaction energy (kJ/mol)

**C=CC(=O)C(F)CN**
C[C@@H]1NC[C@@H](F)C1=O	259 ± 2	-39 ± 2
C=CC(=O)/C=C\N.F	278 ± 2	-17 ± 2  (loss of hydrogen fluoride)
OC1=CCNCC1F	299 ± 2	-18 ± 2
C=C=C(O)C(F)CN	314 ± 2	92 ± 2  ([1,3] hydrogen shift)
C[C@@H]1NC[C@H](F)C1=O	330 ± 3	-38 ± 2


**O=[C-]/C(Br)=C1\C2O[S+]12**
O=C=C(Br)C(=S)C=O	98 ± 9	-157 ± 2
O=C1C(Br)=C2SOC12	149 ± 3	105 ± 2  ([1,4] shift of a group)